Calculated relative energies of isomers, kcal/mol (gas phase, no zero-point energy; best shapes found; machine-learned potential, ±0.7 kcal/mol)

| isomer | energy |
|---|---|
| CN1BCC(C(=S)Cl)=N1 | 0.0 |
| C[N+]1=NC(C(=S)Cl)=C[BH2-]1 | 28.4 |
| C[NH+]1[BH-]=CC(C(=S)Cl)=N1 | 30.1 |

| isomer | energy |
|---|---|
| O=C1CO/C(=C\C=N\O)N1 | 0.0 |
| O=C1COC(/C=C/NO)=N1 | 5.0 |
| O=C1COC(=C=CNO)N1 | 34.7 |
| ONC=C=C1N=C(O)CO1 | 45.1 |